Calculated barriers (electronic energies, gas phase; relative to the pair in contact; closed-shell steps only)

FC[c:1]1ccc[nH:2]1.[Cl-:3]>>FC/[C:1](=C\C=C/[NH-:2])[Cl:3]
broken C1–N2; formed C1–Cl3
barrier 78.5 ± 0.6 kcal/mol

C#Cc1ccc[nH:1]1.C[S-:2]>>C[SH:2].[CH-]=C=C1C=CC=[N:1]1
broken N1–H3; formed H3–S2
barrier 5.7 ± 0.6 kcal/mol

C(c1ccc[nH]1)#[CH:1].C[S-:2]>>C[S:2]/[CH:1]=[C-]\c1ccc[nH]1
formed C1–S2
barrier 15.8 ± 0.6 kcal/mol

C#[C:1]c1ccc[nH]1.C[S-:2]>>[CH-]=[C:1](c1ccc[nH]1)[S:2]C
formed C1–S2
barrier 19.8 ± 0.6 kcal/mol

CC#[C:1]c1ccc[nH]1.[O-]N=[O:2]>>C/[C-]=[C:1](/c1ccc[nH]1)[O:2]N=O
formed C1–O2
barrier 25.8 ± 0.8 kcal/mol

CC#C[c:1]1ccc[nH:2]1.[O-]N=[O:3]>>CC#C/[C:1](=C\C=C/[NH-:2])[O:3]N=O
broken C1–N2; formed C1–O3
barrier 83.8 ± 0.8 kcal/mol

C(c1ccc[nH]1)#[C:1][CH3:2].[O-]N=[O:3]>>C(c1ccc[nH]1)#[C-:1].O=N[O:3][CH3:2]
broken C1–C2; formed C2–O3
barrier 98.8 ± 0.8 kcal/mol

F[C:1](F)(c1ccc(-c2ccc[nH]2)cc1)[F:2].[OH+]=[CH2:3]>>F[C:1](F)=c1ccc(=C2C=CC=[NH+]2)cc1.O[CH2:3][F:2]
broken C1–F2; formed F2–C3
barrier 3.3 ± 1.2 kcal/mol